Hydrogen shift, calculated (gas phase, no zero-point energy; closed-shell steps only; ±0.02 eV)

(barrier, reaction energy; eV)
- CC1=C(O)NC(=O)PN1 → CC1NP=C([O-])[NH+]=C1O: 1.88, +1.00
- CCCC1=C(C)NCS1 → CCCC1SC=[NH+][C-]1C: 2.71, +1.38
- CC1ON=C(/C=C(\Cl)Br)[SiH2]1 → CC1[OH+]N=C(/C=C(\Cl)Br)[SiH-]1: 2.92, +2.52
- OC1CNBO1 → OC1=[O+][BH2-]NC1: 3.01, +1.82
- [O-]CCc1ccccc1 → O=CC[C-]1C=CCC=C1: 3.03, +0.88
- C=C1NPCC1C → C=C1[NH2+]PC[C-]1C: 3.68, +2.63